Isomers, calculated energies in kcal/mol (electronic energies, gas phase; best shapes found; ±0.5 kcal/mol)

isomer,energy
CC(C=O)CC#N,0.0
C/C(C=O)=C/C=N,16.1
C[C@@H](C=O)[C@H]1C=N1,45.2

---

isomer,energy
O/C=C1/CCC=N1,0.0
OCC1=NC=CC1,2.5
[O-]/C=C1/CCC=[NH+]1,18.0
[C-]#[N+]/C(=C\O)CC,18.1